Calculated reactions, lowest barriers found (gas phase, electronic energies; products apart; closed-shell steps only; machine-learned potential)

reactant: CP(C)(=O)c1ccc(C2CC2)cc1
product: CP(C)(=O)C1=C[C@@H]2[C@H](C=C1)C21CC1
reaction energy: 42.2 ± 0.9 kcal/mol
barrier: 96.8 ± 2.2 kcal/mol

reactant: Nc1ccc(-c2ccncc2)cc1
product: N=C1C=CC(c2ccncc2)=CC1
reaction energy: 28.5 ± 0.9 kcal/mol
barrier: 81.2 ± 0.9 kcal/mol

reactant: COCc1ccc(C(=O)O)cc1
product: C=C1C=CC(C(=O)O)=CC1.C=O
reaction energy: 39.3 ± 0.5 kcal/mol
barrier: 65.3 ± 0.5 kcal/mol

reactant: COCc1ccc(C(=O)O)cc1
product: COCc1ccccc1.O=C=O
reaction energy: -2.1 ± 0.5 kcal/mol
barrier: 73.7 ± 0.5 kcal/mol

reactant: COCc1ccc(C(=O)O)cc1
product: O=C(O)C1=CC2COCC2=CC1
reaction energy: 17.0 ± 0.5 kcal/mol
barrier: 91.5 ± 0.5 kcal/mol

reactant: NC(=O)c1ccc(-c2ccncc2)cc1
product: N=C(O)c1ccc(-c2ccncc2)cc1
reaction energy: 11.3 ± 1.1 kcal/mol
barrier: 45.1 ± 1.1 kcal/mol

reactant: NC(=O)c1ccc(-c2ccncc2)cc1
product: N=C=O.c1ccc(-c2ccncc2)cc1
reaction energy: 17.5 ± 1.1 kcal/mol
barrier: 80.9 ± 1.1 kcal/mol